Easiest computed reactions found for NCC(=O)Cl, by partner (electronic energies, gas phase; relative to separate molecules; products in contact; ±0.6 kcal/mol)

| partner | products | barrier (kcal/mol) | reaction energy (kcal/mol) |
|---|---|---|---|
| trimethylamine | C[N+](C)(C)C(=O)CN.[Cl-] | 7.3 | 3.5 |
| phenol | NC[C@@](O)(Cl)[C@H]1C=CC=CC1=O | 26.8 | 7.2 |
| hydrazoic acid | NCC1(Cl)NN=NO1 | 24.6 | 9.3 |
| methylamine | CNC(O)(Cl)CN | 27.9 | -10.0 |